Substituent effects on [R]c1ccco1 with formic acid (addition), calculated (gas phase, electronic energies; relative to separate molecules; lowest routes found; from a machine-learned potential)

R = ethyl: CCc1ccco1.O=CO → CCC1(C(=O)O)C=CCO1

| R | barrier (kcal/mol) | reaction energy (kcal/mol) |
|---|---|---|
| acetamido | 46.1 ± 0.8 | -7.7 ± 0.8 |
| aminomethyl | 48.0 ± 0.7 | -6.5 ± 0.7 |
| ethyl | 49.7 ± 0.4 | -5.7 ± 0.4 |
| isopropenyl | 50.7 ± 0.5 | 0.4 ± 0.4 |
| trimethylsilyl | 50.8 ± 0.9 | -2.9 ± 0.8 |
| propynyl | 51.7 ± 0.5 | 0.8 ± 0.4 |
| ethynyl | 52.4 ± 0.4 | 0.8 ± 0.4 |